Calculated reactions, lowest barriers found (gas phase, electronic energies; reactants and products apart; from a machine-learned potential)

{"reactant": "C=NCC#CN.NC1NSC1=S", "reactions_kj_mol": [{"product": "C=NCC(=C=N)[C@]1(S)SN[C@H]1N", "reaction_energy": -110, "barrier": 84, "error": 4, "type": "addition"}]}

* * *

{"reactant": "C=C(C)C(C)(Cl)/C=C/C", "reactions_kj_mol": [{"product": "C=C/C=C(\\C)C(=C)C.Cl", "reaction_energy": 51, "barrier": 187, "error": 3, "type": "loss of hydrogen chloride"}, {"product": "C=C(C)C(=C)/C=C/C.Cl", "reaction_energy": 64, "barrier": 196, "error": 3, "type": "loss of hydrogen chloride"}, {"product": "C=C1C[C@H](CC)[C@@]1(C)Cl", "reaction_energy": 12, "barrier": 267, "error": 9}, {"product": "C=C1C[C@H](C)C[C@@]1(C)Cl", "reaction_energy": -74, "barrier": 284, "error": 9}, {"product": "C#CC.CC/C=C(\\C)Cl", "reaction_energy": 151, "barrier": 305, "error": 3}, {"product": "C=C=C.CC/C=C(\\C)Cl", "reaction_energy": 157, "barrier": 310, "error": 3}, {"product": "C=C(C)[C@]1(Cl)C[C@H]1CC", "reaction_energy": 31, "barrier": 352, "error": 9}]}

* * *

{"reactant": "COC/C=C1/CC2=C1C2[SiH3]", "reactions_kj_mol": [{"product": "C=C1C(=C=CCOC)C1[SiH3]", "reaction_energy": -165, "barrier": 117, "error": 3, "type": "ring opening"}, {"product": "C=C[C@H]1CC2=C1[C@@H]2[SiH3].C=O", "reaction_energy": 42, "barrier": 207, "error": 3, "type": "loss of formaldehyde"}]}